Calculated barriers (electronic energies, gas phase; relative to separate molecules; from a machine-learned potential)

**CCC(P)=C=C(C=S)CN**
  CCC(=P)/C=C(\C=S)CN   Ea = 1.78 ± 0.03 eV  ([1,3] hydrogen shift)
  CCC1P/C1=C(/C=S)CN   Ea = 2.41 ± 0.09 eV
  CCC1=C(P)C(C=S)CN1   Ea = 3.46 ± 0.03 eV

* * *

**CCCOC(C)C#CCO**
  CC=C=CCO.CCC=O   Ea = 1.93 ± 0.02 eV
  CC=C=C=CO.CCCO   Ea = 3.05 ± 0.02 eV
  C=CC.CC(O)C#CCO   Ea = 3.15 ± 0.02 eV  (loss of propene)
  CCCOC(C)/C=C1\CO1   Ea = 3.48 ± 0.02 eV
  C#CC(C)OCCC.C=O   Ea = 3.98 ± 0.02 eV  (loss of formaldehyde)
  CCCOC1C/C1=C/CO   Ea = 4.42 ± 0.02 eV

* * *

**CCC[C@@](C)(S)O[C@@](N)(O)F**
  CCCC(C)(S)OC(N)=O.F   Ea = 1.02 ± 0.03 eV  (loss of hydrogen fluoride)
  CCCC(C)(S)OC(=N)O.F   Ea = 1.59 ± 0.03 eV  (loss of hydrogen fluoride)
  CCCC(C)(S)OC(=O)F.N   Ea = 1.64 ± 0.03 eV  (loss of ammonia)
  CCCC(C)=S.NC(O)(O)F   Ea = 1.73 ± 0.03 eV
  CC/C=C(/C)S.NC(O)(O)F   Ea = 2.29 ± 0.03 eV

* * *

**CCCC(C)(O)C(N)=O**
  CCCC(C)(O)C(=N)O   Ea = 2.09 ± 0.03 eV  ([1,3] hydrogen shift)
  C=C(CCC)C(N)=O.O   Ea = 3.11 ± 0.03 eV  (loss of water)
  CC/C=C(/C)C(N)=O.O   Ea = 3.19 ± 0.03 eV  (loss of water)
  CC(=O)C(N)=O.CCC   Ea = 3.74 ± 0.03 eV
  C.CCCC(=O)C(N)=O   Ea = 4.28 ± 0.03 eV  (loss of methane)

* * *

**CNC1=CC1=O.O/N=C1\CCO1**
  CN[C@@H]1C(=O)[C@H]1[C@]1(N=O)CCO1   Ea = 1.62 ± 0.04 eV  (addition)
  CN(C1=CC1=O)/C(CCO)=N/O   Ea = 2.43 ± 0.04 eV

* * *

**O=C(Cl)[C@@H]1S[C@H]1F**
  O=C(Cl)/C=C(/F)S   Ea = 2.35 ± 0.09 eV
  O=C(Cl)/C(S)=C/F   Ea = 2.60 ± 0.09 eV

* * *

**FC1=N[C@@H]2C[C@H]1CO2**
  C=O.FC1=CCC=N1   Ea = 1.57 ± 0.02 eV  (retro-[4+2] cycloaddition)
  N=C(F)C1C=COC1   Ea = 3.03 ± 0.02 eV

* * *

**CC1C[Si]1(C)C.O=C(F)/N=C/F**
  C[C@@H]1C[Si](C)(C)O[C@@]1(F)/N=C/F   Ea = 1.00 ± 0.04 eV
  C[Si]1(C)C[C@@H]1C[C@H](F)/N=C(\O)F   Ea = 1.93 ± 0.04 eV  (addition)
  C[Si]1(C)C[C@@H]1C[C@@H](F)/N=C(\O)F   Ea = 1.99 ± 0.04 eV  (addition)